Computed reactions and their energies (gas phase, no zero-point energy; relative to separate molecules; products apart, ions in contact)

Reactant: CN.COC(=O)OC[N+](=O)[O-]
Product: C=[NH2+].COC(=O)OCN([O-])O
Reaction energy: 45.1 ± 2.2 kcal/mol

Reactant: CN.COC(=O)OC[N+](=O)[O-]
Product: CNCOC(=O)OC.O=NO
Reaction energy: -7.6 ± 0.8 kcal/mol

Reactant: CN.COC(=O)OCC(C)C
Product: CNC(O)(OC)OCC(C)C
Reaction energy: 5.8 ± 0.8 kcal/mol

Reactant: CN.COC(=O)OCC(C)C
Product: CC(C)CO.COC(=O)CN
Reaction energy: 4.0 ± 0.8 kcal/mol

Reactant: CN.COC(=O)OCC(C)C
Product: COC(O)(CN)OCC(C)C
Reaction energy: 6.4 ± 0.8 kcal/mol

Reactant: CN.COC(=O)OC[SiH3]
Product: CNC(=O)OC.OC[SiH3]
Reaction energy: -3.4 ± 0.6 kcal/mol

Reactant: CN.COC(=O)OC[SiH3]
Product: CNC(O)(OC)OC[SiH3]
Reaction energy: 4.7 ± 0.6 kcal/mol